Calculated reactions (gas phase, no zero-point energy; relative to separate molecules; closed-shell steps only)

# C=CO.OCCC1CN1
  CC=O.OCCC1CN1   Ea = 101 ± 3 kJ/mol
  OCCC1CN1CCO   Ea = 257 ± 3 kJ/mol
  C[C@H](O)[C@]1(CCO)CN1   Ea = 375 ± 3 kJ/mol
  C[C@H](O)[C@H](CO)[C@@H]1CN1   Ea = 380 ± 3 kJ/mol


# CC(=O)O.N#CC1CN1
  CC(=O)OC(=N)C1CN1   Ea = 90 ± 3 kJ/mol
  C=C(O)OC(=N)C1CN1   Ea = 185 ± 3 kJ/mol
  CC(O)(O)N=C=C1CN1   Ea = 238 ± 3 kJ/mol


# CP/C(O)=N/O.Cl/C(Br)=C1/CP1
  CP[C@](O)(N=O)[C@@](Cl)(Br)[C@@H]1CP1   Ea = 137 ± 4 kJ/mol
  CP[C@](O)(N=O)[C@]1([C@@H](Cl)Br)CP1   Ea = 159 ± 4 kJ/mol


# CCC(=C=N)N(C)S
  CC/C(=N/C)C(=N)S   Ea = 160 ± 2 kJ/mol
  CC/C(C#N)=N\C.S   Ea = 167 ± 9 kJ/mol
  CC/C(C#N)=N/C.S   Ea = 180 ± 2 kJ/mol
  C=C.CN(S)C#CN   Ea = 263 ± 2 kJ/mol
  CCC1(N(C)S)C=N1   Ea = 264 ± 2 kJ/mol


# [SiH3]C1CN1.c1c[nH]cn1
  C1=NCN[C@H]1[SiH2][C@@H]1CN1   Ea = 164 ± 3 kJ/mol
  C1=N[C@H]([SiH2][C@@H]2CN2)NC1   Ea = 179 ± 3 kJ/mol
  C1=N[C@H]([SiH2][C@H]2CN2)NC1   Ea = 180 ± 3 kJ/mol
  C1=CN([SiH2]C2CN2)CN1   Ea = 198 ± 3 kJ/mol
  [SiH3][C@H]1CN1[C@@H]1CNC=N1   Ea = 256 ± 3 kJ/mol
  [SiH3][C@]1([C@@H]2N=CCN2)CN1   Ea = 268 ± 3 kJ/mol
  [SiH3][C@H]1CN1[C@@H]1N=CCN1   Ea = 270 ± 3 kJ/mol
  [SiH3][C@]1([C@H]2C=NCN2)CN1   Ea = 285 ± 3 kJ/mol
  [SiH3][C@H]1N[C@H]1[C@H]1N=CCN1   Ea = 294 ± 3 kJ/mol


# C/C=C(\OC)C(C)(C)C
  CC(C)C(=O)C(C)(C)C   Ea = 313 ± 2 kJ/mol


# Cl.OCCC1CN1
  CNC(Cl)CCO   Ea = 196 ± 2 kJ/mol
  ClCCC1CN1.O   Ea = 236 ± 2 kJ/mol


# C1N[C@H]1[C@@H]1CO1.N
  N[C@@H](CO)[C@H]1CN1   Ea = 206 ± 2 kJ/mol


# C=P(C)(C)C.FC(F)(F)OC1CN1
  CP(C)(C)(C)N1CC1OC(F)(F)F   Ea = 22 ± 4 kJ/mol


# CC1NSCO1.O=C[SiH]1CC1
  C[C@H]1OCSN1[C@@H](O)[SiH]1CC1   Ea = 126 ± 3 kJ/mol
  C=O.CC1OCSN1[SiH]1CC1   Ea = 183 ± 3 kJ/mol


# C=P.CC(C)C1CN1
  CPN1CC1C(C)C   Ea = 112 ± 2 kJ/mol


# CC1=C(C2CCO2)OO1
  CC(=O)C(=O)C1CCO1   Ea = 48 ± 9 kJ/mol